C#CCC(=O)Cl with 6 partners: lowest computed barriers found (gas phase, no zero-point energy; relative to separate molecules; products apart, ions in contact; closed-shell steps only; ±0.7 kcal/mol)

- dimethylborane → CB(C)/C=C/CC(=O)Cl (barrier 5.7 kcal/mol, reaction energy -51.3 kcal/mol)
- phosphaethene → CPC=C=CC(=O)Cl (barrier 13.7 kcal/mol, reaction energy -36.8 kcal/mol)
- ethanol → C#CCC(=O)OCC.Cl (barrier 14.7 kcal/mol, reaction energy -13.5 kcal/mol)
- furan → O=C(Cl)CC1=C[C@H]2C=C[C@@H]1O2 (barrier 26.8 kcal/mol, reaction energy -13.9 kcal/mol)
- phenol → C#CC[C@](O)(Cl)[C@H]1C=CC=CC1=O (barrier 27.6 kcal/mol, reaction energy 7.6 kcal/mol)
- trimethylamine → C#C/C=C(\O)[N+](C)(C)C.[Cl-] (barrier 59.1 kcal/mol, reaction energy 15.8 kcal/mol)